Easiest reactions found, calculated (electronic energies, gas phase; reactants and products apart; closed-shell steps only)

C=CC1=NNC1.N#CCC#N
  N#CCC1=NCC=C2CNN21   barrier 91 ± 3 kJ/mol   reaction energy -95 ± 3 kJ/mol  ([4+2] cycloaddition)
  CC(N=C=CC#N)C1=NNC1   barrier 142 ± 3 kJ/mol   reaction energy -2 ± 3 kJ/mol  (addition)

---

C#C[C@@]1(C)[C@H](C)CN1C
  C=C=C(C)C(C)CN=C   barrier 155 ± 3 kJ/mol   reaction energy -40 ± 3 kJ/mol

---

C[C@@]12OCC[C@@H]1C2=C=O
  CC1OCCC1=C=C=O   barrier 177 ± 2 kJ/mol   reaction energy -10 ± 2 kJ/mol
  C=C1OCCC1C#CO   barrier 193 ± 2 kJ/mol   reaction energy 68 ± 2 kJ/mol
  C=C1OCCC1C=C=O   barrier 196 ± 2 kJ/mol   reaction energy -60 ± 2 kJ/mol
  CC1=C(C=C=O)CCO1   barrier 209 ± 2 kJ/mol   reaction energy -83 ± 2 kJ/mol
  CC1(C#CO)C=CCO1   barrier 263 ± 2 kJ/mol   reaction energy 82 ± 2 kJ/mol
  CC1(C=C=O)C=CCO1   barrier 277 ± 2 kJ/mol   reaction energy -54 ± 2 kJ/mol
  C=C1OCCC=C1C=O   barrier 327 ± 2 kJ/mol   reaction energy -90 ± 2 kJ/mol

---

OC1NCCOC1(O)O
  NCCOC(O)(O)C=O   barrier 167 ± 3 kJ/mol   reaction energy 59 ± 3 kJ/mol
  O=C(O)C(O)NCCO   barrier 168 ± 3 kJ/mol   reaction energy -13 ± 3 kJ/mol
  O.O=C1OCCNC1O   barrier 191 ± 3 kJ/mol   reaction energy 30 ± 3 kJ/mol  (loss of water)
  O.OC1(O)C=NCCO1   barrier 268 ± 3 kJ/mol   reaction energy 59 ± 3 kJ/mol  (loss of water)
  O.[CH]NCCOC(=O)O   barrier 348 ± 3 kJ/mol   reaction energy 176 ± 3 kJ/mol  (loss of water)

---

O=C1CC[C@@H](F)[C@H]1CBr
  Br.C=C1C(=O)CCC1F   barrier 241 ± 3 kJ/mol   reaction energy 88 ± 3 kJ/mol  (loss of hydrogen bromide)
  F.O=C1CC=CC1CBr   barrier 255 ± 3 kJ/mol   reaction energy 60 ± 3 kJ/mol  (loss of hydrogen fluoride)
  O=C1CC[C@@H](F)[C@@H](Br)C1   barrier 290 ± 3 kJ/mol   reaction energy -9 ± 3 kJ/mol
  OC1=C(CBr)C(F)CC1   barrier 318 ± 3 kJ/mol   reaction energy 32 ± 3 kJ/mol  ([1,3] hydrogen shift)
  O=C1CCCC1(F)CBr   barrier 356 ± 3 kJ/mol   reaction energy 13 ± 3 kJ/mol
  CCC(F)C(=C=O)CBr   barrier 364 ± 3 kJ/mol   reaction energy 90 ± 3 kJ/mol
  O=C1CC[C@@H](F)C[C@H]1Br   barrier 369 ± 3 kJ/mol   reaction energy 0 ± 3 kJ/mol
  O/C(=C\CBr)C/C=C/F   barrier 378 ± 9 kJ/mol   reaction energy 124 ± 3 kJ/mol
  O=C1C[C@@H](F)C[C@H]1CBr   barrier 393 ± 3 kJ/mol   reaction energy 3 ± 3 kJ/mol

---

BCC(C)(CC)C(=O)CCl
  B/C=C(/C)CC.O=CCCl   barrier 335 ± 3 kJ/mol   reaction energy 101 ± 3 kJ/mol
  BCC(C)(CC)CC(=O)Cl   barrier 356 ± 9 kJ/mol   reaction energy -36 ± 3 kJ/mol
  B/C=C(\C)C(=O)CCl.CC   barrier 371 ± 3 kJ/mol   reaction energy 81 ± 3 kJ/mol  (loss of ethane)